Isomers by computed energy, kcal/mol (electronic energies, gas phase; best shapes found; ±0.7 kcal/mol)

isomer,energy
CC(O)(Cl)C(=O)N/C=N\O,0
C[C@@](O)(Cl)C(=O)[C@@H](N)N=O,25
C[C@@](O)(Cl)[C@]1(O)N/C1=N/O,42
C[C@@](O)(Cl)[C@]1(O)N[C@H]1N=O,43